Calculated relative energies of isomers, eV (gas phase, electronic energies; best shapes found; ±0.02 eV)

O=C/C(=C/Cl)C(=O)Br ≈ O=C/C(=C/Br)C(=O)Cl < O=C(Br)C1=COC1Cl ≈ O=C(Cl)C1=COC1Br < O=C=C1[C@H](Br)O[C@@H]1Cl < O=CC1=C(Br)OC1Cl
0.00, 0.00, 0.75, 0.75, 1.19, 1.20